[1,5] shift of a group, calculated barrier (electronic energies, gas phase; closed-shell steps only; machine-learned potential)

(barrier; kcal/mol)
C=C/C=N/OC(=O)CCC(C)=O>>CC(=O)CCC(=O)C/C=C/N=O  97.7 ± 0.9
CC(=O)O/N=C\S(C)=O>>CC(=O)O[S+](C)/C=N\[O-]  35.8 ± 0.6
CC/C(C=S)=C/CP>>C=C/C(=C\SP)CC  31.2 ± 0.6
C#C/C=N\OC(=O)CC(=O)OC>>COC(=O)CC(=O)C=C=CN=O  50.2 ± 0.9
CC(=O)/C=N\OC(=O)CC1CO1>>C/C(=C/N=O)OC(=O)CC1CO1  29.4 ± 0.8
CC(=O)O/N=C\c1ccc(C(F)(F)F)cc1>>CC(=O)C1C=C(C(F)(F)F)C=C/C1=C/N=O  59.6 ± 1.2